Calculated reaction energies (electronic energies, gas phase; products apart; closed-shell steps only)

# C#CCc1cccc(/C=C/NC(C)=O)c1
→ C#CCc1cccc([C@H]2C=N[C@H](C)O2)c1: ΔE 0.67 ± 0.05 eV
→ C.C#CCc1cccc(/C=C/N=C=O)c1: ΔE 0.74 ± 0.05 eV  (loss of methane)

* * *

# Sc1cccc(/C=C\C2CO2)c1
→ SC1=CC2=CC=CCOC2C=C1: ΔE 0.16 ± 0.04 eV  ([1,5] shift of a group)

* * *

# CS(=O)(=O)/C=C/c1cccc(F)c1
→ C=S(=O)(O)/C=C/c1cccc(F)c1: ΔE 2.02 ± 0.04 eV  ([1,3] hydrogen shift)

* * *

# CC#Cc1cccc(/C=C/Br)c1
→ CC1=C=C2C=CC=C3[C@H]2[C@@H]3[C@@H]1Br: ΔE 3.15 ± 0.04 eV

* * *

# CC/C=C/c1cccc(B(O)O)c1
→ OB(O)C1=CC2=CCCCC2C=C1: ΔE 0.49 ± 0.04 eV
→ CC/C=C/C1=CC=CC2(C1)OB2O: ΔE 2.73 ± 0.04 eV

* * *

# CC(=O)C/C=C\c1ccccc1
→ CC(=O)[C@H]1C[C@@H]1c1ccccc1: ΔE 0.11 ± 0.02 eV

* * *

# CS(=O)(=O)/C=C/c1cccc(CC#N)c1
→ CS(=O)(O)=C=Cc1cccc(CC#N)c1: ΔE 2.28 ± 0.05 eV  ([1,3] hydrogen shift)

* * *

# CC(=O)N/C=C/c1ccccc1
→ C/C(O)=N\C=C\c1ccccc1: ΔE 0.51 ± 0.04 eV  ([1,3] hydrogen shift)
→ CC(=O)/N=C\Cc1ccccc1: ΔE 0.44 ± 0.04 eV
→ C.O=C=N/C=C/c1ccccc1: ΔE 0.74 ± 0.04 eV  (loss of methane)